Calculated relative energies of isomers, kcal/mol (gas phase, electronic energies; best shapes found; machine-learned potential, ±0.6 kcal/mol)

| isomer | energy |
|---|---|
| O=C1NC(Cl)CP1O | 0.0 |
| OC1=NC(Cl)CP1O | 10.8 |
| C=C/N=C(/O)P(O)Cl | 11.4 |
| O=C=NC(Cl)CPO | 15.8 |
| OP1CC=NC1(O)Cl | 16.2 |

| isomer | energy |
|---|---|
| C=C1C[C@H](Br)PS[C@H]1F | 0.0 |
| C/C(=C\F)CC(Br)P=S | 5.9 |
| C/C(=C/F)CC(Br)P=S | 6.6 |
| F[C@H]1C[C@@]12C[C@H](Br)PS2 | 10.2 |

| isomer | energy |
|---|---|
| O=C=NCC1COC1 | 0.0 |
| O=C1NCC12COC2 | 8.2 |
| OC1=NCC12COC2 | 24.2 |

| isomer | energy |
|---|---|
| CNC(C)N=C=S | 0.0 |
| CC1N=C(S)CN1 | 0.2 |
| CN/C(C)=N/C=S | 5.3 |
| CC1N=C([S-])[NH+]1C | 28.4 |